Ring closure (ring of 4), calculated (gas phase, electronic energies; closed-shell steps only; machine-learned potential)

(reaction energy, barrier; kJ/mol)
- C=C(C)N=C=C1C=CCS1 → CC1=N/C(=C2/C=CCS2)C1: -37 ± 3, 143 ± 3
- C=CC=C=C(N=C)C(=C)C → C=N/C(C(=C)C)=C1\C=CC1: -11 ± 3, 156 ± 3
- C=CC(=C=NCOC)CBr → COC/N=C1/CC=C1CBr: -1 ± 3, 165 ± 3
- C=C/C=N/SCOC → COCSN1C=CC1: 97 ± 2, 183 ± 2
- C=C(P)C(=C)ON → NOC1=C(P)CC1: 22 ± 2, 186 ± 2
- C=C(F)/C(C)=C1/CCOC1 → CC1=C(F)CC12CCOC2: 36 ± 3, 187 ± 3
- C=NC(=C\CC)/C(C)=C\C → C=NC1=C(C)[C@H](C)[C@@H]1CC: 16 ± 3, 190 ± 3
- C=C(CO)C(=C)OCO → OCOC1=C(CO)CC1: 35 ± 2, 194 ± 2
- C=C/C=C1/CN(C)OCS1 → CN1CC2(C=CC2)SCO1: 47 ± 3, 231 ± 3
- C#CCN1CC1 → [C-]1=C[N+]2(C1)CC2: 240 ± 3, 255 ± 2